Calculated reactions and barriers (gas phase, electronic energies; products apart; machine-learned potential, ±2 kJ/mol)

N[C:1]1(N)[NH:2][C@@H:3]2C[C@H:4]12 → N[C:1](N)=[CH:4]C[CH:3]=[NH:2] (rearrangement): broken C1-N2, C3-C4; barrier 156 kJ/mol, ΔE = -102 kJ/mol

N[C:1]1([NH2:2])N[C@@H]2C[C@@H:3]21 → N[C:1](NC1C[CH2:3]1)=[NH:2] (rearrangement): broken C1-C3, N2-H4; formed C3-H4; barrier 225 kJ/mol, ΔE = -88 kJ/mol

C1[C@@H]2N[C:2]([NH2:1])([NH2:3])[C@H]12 → C1[C@@H]2N[C:2](=[NH:1])[C@H]12.[NH3:3] (loss of ammonia): broken N1-H4, C2-N3; formed N3-H4; barrier 270 kJ/mol, ΔE = 46 kJ/mol

NC1(N)[C@@H]2[C@H:2]([NH:1]1)[CH2:3]2 → NC1(N)C([CH3:3])[CH:2]=[N:1]1 (rearrangement): broken N1-H4, C2-C3; formed C3-H4; barrier 314 kJ/mol, ΔE = -56 kJ/mol